Retro-[4+2] cycloaddition, calculated barrier and reaction energy (gas phase, no zero-point energy; products apart; closed-shell steps only; machine-learned potential, ±0.6 kcal/mol)

barrier, reaction energy in kcal/mol
CC1=C(P)SCCN1O | C/C(=N\O)C(P)=S.C=C | 50.7 | 24.9
BC1=C(C)C(C)OCN1 | BC(=N)/C(C)=C/C.C=O | 45.1 | 32.2
CC1OC=NCC1=O | C=NC=O.CC=C=O | 64.6 | 35.2
BC1=CSN(C)OC1S | B/C(C=S)=C\S.CN=O | 35.7 | 27.4
CC1=NCC(C(C)C)=C(F)O1 | C=NC(C)=O.CC(C)C#CF | 86.1 | 64.5
CC1=C(CO)CC=NN1 | C#N.C=C(CO)C(C)=N | 43.9 | 6.6